[1,3] hydrogen shift, calculated (electronic energies, gas phase; closed-shell steps only; from a machine-learned potential)

reaction energy in eV
C[C+](C)[C@@H](C)[C@H]1CO1 → CC(C)C(C)C1=[O+]C1: -0.01 ± 0.01
[BH3-]/[NH+]=C/c1ccc(C#N)cc1 → BNCc1ccc(C#N)cc1: -1.28 ± 0.03
C=N/C(O)=N/CCO → C=[NH+]/C([O-])=N/CCO: 0.57 ± 0.02
CC(=S)S/C=C(\O)S → CC(=S)SCC(O)=S: -0.52 ± 0.02
FCOC(=C=CNP)CS → FCO/C(=C/C=N/P)CS: -0.61 ± 0.03
CC(=C(N)N)C(C)O → C/C(=C(\[NH-])[NH3+])C(C)O: 1.63 ± 0.02
CC(=C(N)N)C(C)O → C[C@@H](O)[C@@H](C)C(=N)N: -0.50 ± 0.02
C[C@@H](N=C=CN)[C@@H](N)F → C[C@@H](/N=C\C=N)[C@@H](N)F: -0.49 ± 0.03
CCB/C(C)=N\C → C=C(BCC)NC: -0.16 ± 0.02
CCCC(O)(C=O)N(C)N → CCCC(O)([C-]=O)[NH+](C)N: 2.33 ± 0.03
CNCC(F)/C=N/Br → CNC/C(F)=C\NBr: 0.41 ± 0.02
C/C(Br)=C(/N)[SiH3] → CC(Br)C(N)=[SiH2]: 0.85 ± 0.02
C=CC(P)(S)NC(N)=O → C=CC(P)([SH2+])/N=C(/N)[O-]: 2.67 ± 0.03
CCO/C(C)=N\CPF → C=C(NCPF)OCC: 0.32 ± 0.03
C=C([O-])N(C)C → [CH-]=C(O)N(C)C: 1.96 ± 0.02
NC/C=C/C=C\C=C/[N+](=O)[O-] → NC/C=C/C=C\C=[C-]/[N+](=O)O: 1.65 ± 0.03
CC(C)=NC(=O)OC#N → C=C(C)NC(=O)OC#N: -0.11 ± 0.03
CSC(C)(F)C(C)=O → C=C(O)C(C)(F)SC: 0.39 ± 0.02
CC1C(=O)CCNC1=S → CC1C(=S)NCC=C1O: 0.38 ± 0.03
CC(C)C(=S)/C=C\O → CC(C)C(S)=C=CO: 1.31 ± 0.02
O=C1COCNC1F → OC1=COCNC1F: 0.14 ± 0.02
CC(=O)CCB(C=S)CN → C/C(O)=C/CB(C=S)CN: 0.38 ± 0.03
O=C=C1C(=O)CCP1F → O=C=C1C(O)=CCP1F: 0.66 ± 0.03
O=C1[C@H](P)CN2O[C@@H]12 → OC1=C(P)CN2OC12: 0.29 ± 0.02
C=C/C(F)=C(/Cl)C#N → C=C=C(F)C(Cl)C#N: 0.99 ± 0.02